Calculated reactions (gas phase, no zero-point energy; relative to separate molecules)

reaction, barrier (eV)
CC(=O)[C@H]1[C@H]2C[C@@]12C -> CC1=CC1/C=C(/C)O | 2.24 ± 0.02
C=CC/C=N/C.c1nnns1 -> C=CCC(N=C)N1N=CSN1 | 1.95 ± 0.03
C=CC/C=N/C.c1nnns1 -> C/N=C/C=C/CN1N=CSN1 | 2.04 ± 0.03
C=CC/C=N/C.c1nnns1 -> C=CCC(N=C)N1NN=CS1 | 2.08 ± 0.04
CSSN1CNC1 -> C=[NH+]C[N-]SSC | 1.76 ± 0.09
CSSN1CNC1 -> C=N.C=NSSC | 2.46 ± 0.09
CCC(Cl)C=S.NC1=CBCC1 -> CC[C@H](Cl)CS[C@@H]1BCCC1=N | 1.12 ± 0.04